Computed reactions, easiest found (gas phase, no zero-point energy; reactants and products apart; closed-shell steps only; from a machine-learned potential)

Reactions of CCC[C@H]1C[C@@H]2O[C@@H]2C1
1. CCC[C@@H]1C=C[C@@H](O)C1; ΔE -8.0 ± 0.4 kcal/mol, Ea = 63.8 ± 0.4 kcal/mol
2. CCCC1CCC(=O)C1; ΔE -24.2 ± 0.4 kcal/mol, Ea = 67.1 ± 2.0 kcal/mol
3. CCC[C@H]1C[C@H](C=O)C1; ΔE +1.8 ± 0.4 kcal/mol, Ea = 71.7 ± 2.1 kcal/mol
4. C=CC(CC=O)CCC; ΔE +0.2 ± 0.4 kcal/mol, Ea = 76.9 ± 0.4 kcal/mol

Reactions of C=CC1(F)CO1.O=C=NC#CO
1. C[C@@H](C(=C=O)N=C=O)[C@@]1(F)CO1; ΔE -58.1 ± 0.8 kcal/mol, Ea = 15.4 ± 0.8 kcal/mol  (addition)
2. C=CC1(F)CO1.O=C=CN=C=O; ΔE -29.7 ± 0.8 kcal/mol, Ea = 46.4 ± 0.9 kcal/mol  (hydrogen shift, carried by another molecule)
3. C=C(C(=O)N=C=CO)C1(F)CO1; ΔE -26.4 ± 0.8 kcal/mol, Ea = 51.1 ± 0.9 kcal/mol  (addition)

Reactions of C/C=C(\S)CN.OC1SCN1O
1. CCC(=S)CN.O=CSCNO; ΔE -9.7 ± 0.8 kcal/mol, Ea = 28.6 ± 0.8 kcal/mol

Reactions of C/C=C(O)/C(C)=C\N
1. CC/C(O)=C(/C)C=N; ΔE -2.7 ± 0.6 kcal/mol, Ea = 27.6 ± 0.6 kcal/mol  ([1,5] hydrogen shift)
2. CC1=C(O)[C@@H](C)[C@H]1N; ΔE +11.1 ± 0.6 kcal/mol, Ea = 47.9 ± 0.6 kcal/mol  (ring closure (ring of 4))
3. CCC(=O)/C(C)=C\N; ΔE -16.2 ± 0.6 kcal/mol, Ea = 53.6 ± 0.6 kcal/mol  ([1,3] hydrogen shift)
4. CC=C=C(C)C=N.O; ΔE +26.1 ± 0.6 kcal/mol, Ea = 53.6 ± 0.6 kcal/mol  (loss of water)

Reactions of C1CNCNC1.N#CC1=C(F)N1
1. N=C=C1NC1(F)C1CNCNC1; ΔE -36.9 ± 0.8 kcal/mol, Ea = 64.3 ± 0.8 kcal/mol  (addition)

Reactions of C#CBN(/C=C/O)CN
1. C#CB/N=C\CO.C=N; ΔE +30.0 ± 0.6 kcal/mol, Ea = 58.3 ± 0.7 kcal/mol
2. C#CBN=CCO.C=N; ΔE +27.6 ± 0.6 kcal/mol, Ea = 58.9 ± 0.6 kcal/mol
3. C#CBN(CN)CC=O; ΔE -5.5 ± 0.6 kcal/mol, Ea = 60.5 ± 0.6 kcal/mol  ([1,3] hydrogen shift)
4. C#CBN1CNC(O)C1; ΔE -13.3 ± 0.6 kcal/mol, Ea = 73.7 ± 0.7 kcal/mol

Reactions of CC/C=C(\C)C(=O)C=S
1. CC/C=C1\CSCC1=O; ΔE -19.7 ± 0.6 kcal/mol, Ea = 55.4 ± 2.1 kcal/mol
2. C/C(=C(/O)C=S)C1CC1; ΔE +8.1 ± 0.6 kcal/mol, Ea = 56.6 ± 0.6 kcal/mol
3. CC/C=C(\C)C(O)=C=S; ΔE +15.1 ± 0.6 kcal/mol, Ea = 62.1 ± 2.1 kcal/mol  ([1,3] hydrogen shift)

Reactions of C[C@@H](O)[C@@]1(C)B[C@@H]1N
1. B/C(N)=C(\C)C(C)O; ΔE -23.0 ± 0.6 kcal/mol, Ea = 10.7 ± 0.6 kcal/mol